Calculated reaction energies (gas phase, no zero-point energy; products apart; ±0.03 eV)

{
  "reactant": "C=NOC(=O)CC(C)=O",
  "reactions_ev": [
    {
      "product": "C#N.CC(=O)CC(=O)O",
      "reaction_energy": -1.44,
      "type": "loss of hydrogen cyanide"
    },
    {
      "product": "C=C1CC(=O)ONCO1",
      "reaction_energy": 0.51
    },
    {
      "product": "C=NOC(=O)/C=C(\\C)O",
      "reaction_energy": 0.21,
      "type": "[1,3] hydrogen shift"
    },
    {
      "product": "C=NOC(=O)/C=C(/C)O",
      "reaction_energy": -0.16,
      "type": "[1,3] hydrogen shift"
    },
    {
      "product": "C=NOC1(O)CC(=C)O1",
      "reaction_energy": 1.25
    },
    {
      "product": "C=NO/C(O)=C\\C(C)=O",
      "reaction_energy": 0.66,
      "type": "[1,3] hydrogen shift"
    }
  ]
}

* * *

{
  "reactant": "CC(=O)CC(=O)O/N=C/c1ccc(N)cc1",
  "reactions_ev": [
    {
      "product": "CC(=O)CC(=O)O.N#Cc1ccc(N)cc1",
      "reaction_energy": -1.45
    }
  ]
}

* * *

{
  "reactant": "C=C/C=N/OC(=O)CSC",
  "reactions_ev": [
    {
      "product": "C=CC#N.CSCC(=O)O",
      "reaction_energy": -1.36
    },
    {
      "product": "C=C/C=N/OC(=C)O.C=S",
      "reaction_energy": 1.99
    },
    {
      "product": "CSCC12OCC=CN1O2",
      "reaction_energy": 1.0
    },
    {
      "product": "C=C/C=N/O/C(O)=C\\SC",
      "reaction_energy": 1.06,
      "type": "[1,3] hydrogen shift"
    },
    {
      "product": "C=CCN=O.CSC=C=O",
      "reaction_energy": 2.28
    }
  ]
}

* * *

{
  "reactant": "C=NOC(=O)CCC",
  "reactions_ev": [
    {
      "product": "C#N.CCCC(=O)O",
      "reaction_energy": -1.43,
      "type": "loss of hydrogen cyanide"
    },
    {
      "product": "C=[NH+][O-].CCC=C=O",
      "reaction_energy": 1.97
    },
    {
      "product": "C=NO/C(O)=C\\CC",
      "reaction_energy": 0.97,
      "type": "[1,3] hydrogen shift"
    },
    {
      "product": "CCC=C=O.CN=O",
      "reaction_energy": 2.06
    },
    {
      "product": "CCCC(=O)OC=N",
      "reaction_energy": -1.61
    }
  ]
}

* * *

{
  "reactant": "CN(C)CC(=O)O/N=C/c1ccco1",
  "reactions_ev": [
    {
      "product": "CN(C)CC(=O)O.N#Cc1ccco1",
      "reaction_energy": -1.41
    },
    {
      "product": "C=C=CC(=O)/C=N/OC(=O)CN(C)C",
      "reaction_energy": 1.25
    }
  ]
}

* * *

{
  "reactant": "C#CC/C=N/OC(C)=O",
  "reactions_ev": [
    {
      "product": "C#CCC#N.CC(=O)O",
      "reaction_energy": -1.4,
      "type": "loss of acetic acid"
    },
    {
      "product": "C#CC/C=N/OC(=C)O",
      "reaction_energy": 0.98,
      "type": "[1,3] hydrogen shift"
    }
  ]
}

* * *

{
  "reactant": "C=NOC(=O)CC(=C)C",
  "reactions_ev": [
    {
      "product": "C#N.C=C(C)CC(=O)O",
      "reaction_energy": -1.43,
      "type": "loss of hydrogen cyanide"
    },
    {
      "product": "CC1=CC(=O)ON(C)C1",
      "reaction_energy": -0.43
    },
    {
      "product": "C=NO/C(O)=C\\C(=C)C",
      "reaction_energy": 0.79,
      "type": "[1,3] hydrogen shift"
    },
    {
      "product": "C=C(C)C=C=O.C=NO",
      "reaction_energy": 1.28
    },
    {
      "product": "C=C(C)C=C=O.CN=O",
      "reaction_energy": 1.84
    },
    {
      "product": "C=NOC1CC(=C)CO1",
      "reaction_energy": 0.61
    }
  ]
}

* * *

{
  "reactant": "O=C(O)CC(=O)O/N=C/O",
  "reactions_ev": [
    {
      "product": "O=CNOC(=O)CC(=O)O",
      "reaction_energy": -0.24,
      "type": "[1,3] hydrogen shift"
    },
    {
      "product": "N#CO.O=C(O)CC(=O)O",
      "reaction_energy": -0.88
    },
    {
      "product": "O=C(O)/C=C(\\O)O/N=C/O",
      "reaction_energy": 0.33,
      "type": "[1,3] hydrogen shift"
    },
    {
      "product": "O=C(C=C(O)O)O/N=C/O",
      "reaction_energy": 0.3,
      "type": "[1,3] hydrogen shift"
    }
  ]
}